Loss of chloride: 6 computed examples (electronic energies, gas phase; relative to separate molecules; products in contact; ±0.5 kcal/mol)

(barrier, reaction energy; kcal/mol)
N#CCCCl.NN | C=CC#N.N[NH3+].[Cl-] | 31.2 | -1.9
CC(C)(N)OCCCl | CC1(C)[NH2+]CCO1.[Cl-] | 54.5 | -4.3
O=C(CCCl)O[O-] | C=CC(=O)OO.[Cl-] | 19.4 | -22.0
O=C(CCl)O[O-] | O=C1COO1.[Cl-] | 10.6 | -10.3
CO/C(N)=N/N.F[C@@]1(Cl)N[C@@H]1P | CO/C(N)=[NH+]/N.FC1=NC1P.[Cl-] | 10.6 | +5.8
O=C(CCCl)O[O-] | O=C1CCOO1.[Cl-] | 37.1 | -26.0